Loss of acetone, calculated barrier and reaction energy (gas phase, electronic energies; products apart; closed-shell steps only; machine-learned potential)

(barrier, reaction energy; kcal/mol)
CC=C=C(CCBr)C(C)(C)O → CC(C)=O.CCC#CCCBr: 45.2 ± 0.8, +12.6 ± 0.8
C=C=C(C#CNC)OC(C)C → CC#CC#CNC.CC(C)=O: 46.6 ± 0.8, -6.4 ± 0.8
CC(C)(O)/N=C1/CN1 → CC(C)=O.N=C1CN1: 46.8 ± 0.6, +10.9 ± 0.6
C=C=C(C)OC(=C)C → C=C=C=C.CC(C)=O: 54.0 ± 0.4, +11.7 ± 0.4
CC=C=C(CCBr)C(C)(C)O → CC(C)=O.CC=C=CCCBr: 86.8 ± 0.8, +13.1 ± 0.8